Ring opening, calculated barrier (electronic energies, gas phase; machine-learned potential)

barrier in kJ/mol
C=NC1=CC2=C(C1)NO2 → C=NC1=CC(=O)C(=N)C1: 54 ± 3
C=C1C(N)=C(N)C1C → C=C=C(N)/C(N)=C/C: 157 ± 2
CNC1(O)C/C1=N\C(C)(C)C → C=C([N-]C(C)(C)C)/C(O)=[NH+]/C: 66 ± 3
CCC1OONCP1 → CCC([O-])PC[NH+]=O: 51 ± 9
CNC1(C)C(N)=C1[C]S → CN/C(C)=C(/N)C#CS: 20 ± 3
C[C@@H]1C[C@@H]2O[C@]12C → C[C-]1[O+]=CCC1C: 195 ± 8